Loss of hydrogen sulfide, calculated barrier and reaction energy (gas phase, no zero-point energy; products apart; closed-shell steps only; machine-learned potential, ±0.6 kcal/mol)

(barrier, reaction energy; kcal/mol)
O=CC1(S)N=CCCN1>>O=CC1=NC=CCN1.S  36.3  7.2
CS[C@@H]1N[C@@]1(O)S>>CSC1NC1=O.S  52.2  15.1
C=C[C@@H](CC)[C@@H](O)S>>C=CC(C=O)CC.S  48.7  12.9
S[C@@H]1CO[C@@H]2C[C@H]12>>C1=C[C@H]2C[C@H]2O1.S  66.4  16.7
C=C[C@@]1(C[C@](O)(S)Cl)CCS1>>C=CC1(CC(=O)Cl)CCS1.S  46.3  1.0
CCC(S)C(C)(C)CSC>>C/C=C/C(C)(C)CSC.S  69.0  18.7